[3,3] sigmatropic shift, calculated (electronic energies, gas phase; closed-shell steps only; machine-learned potential, ±3 kJ/mol)

(barrier, reaction energy; kJ/mol)
C=CCO/C=C(\Cl)OC#CC → C=CCC(Cl)(C=O)OC#CC: 114, -99
C=C(CC)COC=S → C=C(CC)CSC=O: 137, -49
C/C=N/CC(O)(C=O)CC → C=NC(C)O/C=C(/O)CC: 183, 88
CC1=C=CCC2=NC12 → CC#C[C@H]1C[C@]12C=N2: 198, 23
C=CC(=C=CO)O/N=C/C → CC(CC=C=C=CO)N=O: 207, 64
C=C1CCC12CC(F)=NN2 → N=NC1(F)CC2=C(CC2)C1: 275, 68